Computed reactions, easiest found (electronic energies, gas phase; relative to separate molecules; products apart, ions in contact; closed-shell steps only; from a machine-learned potential)

# CC[C@@H]1[C@H]2CC[C@@]12Cl

| product | barrier (kcal/mol) | reaction energy (kcal/mol) | kind |
|---|---|---|---|
| CCC1=C(Cl)CCC1 | 49.5 ± 0.6 | -31.9 ± 0.6 |  |
| CCC1=CCCC1Cl | 49.7 ± 2.1 | -32.6 ± 0.6 |  |
| C=CC(CC)C(=C)Cl | 52.7 ± 0.6 | -11.0 ± 0.6 |  |
| CC/C=C1/CCC1Cl | 101.9 ± 2.1 | -7.7 ± 0.6 |  |

---

# C/N=C1/[C@@H](N)[C@H]1SC#N

| product | barrier (kcal/mol) | reaction energy (kcal/mol) | kind |
|---|---|---|---|
| CN=C=CC=[NH2+].N#C[S-] | 32.5 ± 0.6 | -16.8 ± 0.7 |  |
| CN(N=C=S)C1=CC1N | 60.9 ± 0.7 | 36.3 ± 0.6 | [3,3] sigmatropic shift |
| C/N=C/C(N)=C/SC#N | 66.8 ± 0.7 | -32.6 ± 0.6 |  |

---

# C[SiH](O)PO.O=C(F)OCS

| product | barrier (kcal/mol) | reaction energy (kcal/mol) | kind |
|---|---|---|---|
| C[Si@@H](O)P(O)O[C@H](F)OCS | 52.2 ± 0.8 | -13.6 ± 0.8 | addition |

---

# CC1=C2C[C@@H](O)[C@H]2OC1

| product | barrier (kcal/mol) | reaction energy (kcal/mol) | kind |
|---|---|---|---|
| CC1=C(CC=O)[CH-][OH+]C1 | 62.2 ± 0.4 | 48.6 ± 0.4 |  |

---

# O=C(Cl)C1(O)COCS1

| product | barrier (kcal/mol) | reaction energy (kcal/mol) | kind |
|---|---|---|---|
| Cl.O=C1COCS1.[C-]#[O+] | 35.9 ± 0.6 | 7.7 ± 0.6 |  |
| O=C(Cl)C(=O)COCS | 47.2 ± 0.6 | 12.7 ± 0.6 |  |
| O[C@@]1(Cl)O[C@]12COCS2 | 54.1 ± 0.7 | 25.9 ± 0.6 |  |
| O.O=C(Cl)C1=COCS1 | 73.9 ± 0.6 | 8.1 ± 0.6 | loss of water |
| [CH]SC(O)(CO)C(=O)Cl | 84.4 ± 0.6 | 55.4 ± 0.6 |  |

---

# C/[O+]=C(\O)Cc1ccncc1

| product | barrier (kcal/mol) | reaction energy (kcal/mol) | kind |
|---|---|---|---|
| CO/C(O)=C/C1=CC=[N+]=CC1 | 69.1 ± 0.8 | 16.8 ± 0.8 |  |
| C[O+]=C=O.Cc1ccncc1 | 74.7 ± 0.8 | 39.4 ± 0.8 |  |